[1,2] hydrogen shift, calculated barrier (gas phase, no zero-point energy; closed-shell steps only; from a machine-learned potential)

(barrier; kJ/mol)
CC(C)SC#CO>>CC(C)[S+]=C=C[O-]  233 ± 2
C/C=C1\NC=CCN1C>>C/C=C1\N[C]CCN1C  266 ± 3
C/C=C(\C)C1CN1>>C/C=C(\C)C1[CH-][NH2+]1  281 ± 2
CCC(C)(C)C1=CSC1N>>CCC(C)(C)[C@@H]1[C]S[C@@H]1N  281 ± 3
CC(=O)CCSSCc1ccco1>>CC(=O)CCS[SH+][CH-]c1ccco1  292 ± 4
C/N=C1/CCC=C1Cl>>C=[NH+][C-]1CCC=C1Cl  296 ± 2
N/C(F)=C\N=O>>NC(F)C#[N+][O-]  299 ± 2
C#CCSSC>>[CH-]=C=C[SH+]SC  303 ± 2
CCCSSCS(C)(=O)=O>>CC[CH-][SH+]SCS(C)(=O)=O  317 ± 3
C[C@@H]1N[C@@H](Cl)CCO1>>CC1[NH2+][C-](Cl)CCO1  354 ± 2